Calculated start, saddle point and product (gas phase, electronic energies; ±0.03 eV)

BS[C@]1(N)COC[C@@H]1F → F[BH2-]S[C@]12COC[C@H]1[NH2+]2

Reactant (Å):
B 0.61 -1.17 -2.55
S -0.87 -0.89 -1.65
C -0.27 -0.32 -0.00
N 0.65 -1.19 0.67
C -1.48 -0.04 0.89
O -1.04 0.90 1.86
C 0.14 1.54 1.39
C 0.37 1.07 -0.03
F -0.31 1.89 -0.91
H 1.68 -0.96 -2.06
H 0.50 -1.57 -3.66
H 1.44 -1.41 0.08
H 0.20 -2.06 0.93
H -1.83 -0.94 1.39
H -2.30 0.38 0.29
H 0.00 2.62 1.41
H 0.98 1.26 2.03
H 1.42 1.04 -0.33

Transition state (Å), 1.20 eV above it:
B 0.39 0.13 -2.44
S -0.44 -1.44 -1.57
C -0.24 -0.74 0.04
N 0.65 -1.37 1.04
C -1.49 -0.21 0.74
O -0.99 0.67 1.75
C 0.14 1.33 1.20
C 0.67 0.41 0.15
F 0.12 1.24 -1.46
H 1.58 -0.01 -2.48
H -0.16 0.35 -3.48
H 1.22 -2.10 0.64
H 0.22 -1.59 1.92
H -2.07 -0.99 1.22
H -2.10 0.32 0.00
H -0.13 2.27 0.71
H 0.85 1.52 2.00
H 1.68 0.38 -0.23

Product (Å), at +0.01 eV:
B 0.97 -0.80 -2.43
S -0.88 -0.89 -1.72
C -0.58 -0.27 -0.11
N 0.79 -0.54 0.51
C -1.64 -0.30 0.97
O -1.07 0.40 2.07
C -0.27 1.44 1.53
C 0.31 0.85 0.27
F 1.42 0.53 -2.37
H 1.66 -1.51 -1.69
H 0.87 -1.27 -3.53
H 1.42 -0.94 -0.19
H 0.82 -0.87 1.47
H -1.89 -1.31 1.30
H -2.53 0.19 0.58
H -0.86 2.32 1.26
H 0.47 1.72 2.28
H 0.88 1.40 -0.46

Changing bonds at start, saddle and product (Å; atoms numbered as listed): C8–F9 1.38, 1.90, 2.89; B1–F9 3.60, 1.51, 1.41; N4–C8 2.38, 1.99, 1.49


C[C@@]12C=CC[C@@H]1OC(=S)O2 → CC1=C[C@H]2C[C@@H]1OC(=O)S2 ([3,3] sigmatropic shift)

Reactant (Å):
C 1.50 -1.13 -0.82
C 0.31 -0.61 -0.06
C 0.61 -0.09 1.32
C 0.33 1.20 1.44
C -0.21 1.79 0.16
C -0.45 0.56 -0.71
O -1.82 0.14 -0.61
C -1.91 -1.14 -0.24
S -3.30 -1.96 -0.12
O -0.69 -1.65 -0.00
H 1.19 -1.51 -1.79
H 1.97 -1.94 -0.27
H 2.23 -0.34 -0.95
H 1.03 -0.73 2.09
H 0.49 1.79 2.33
H 0.50 2.46 -0.31
H -1.14 2.34 0.30
H -0.22 0.71 -1.76

Transition state (Å), 1.81 eV above it:
C 1.76 -1.06 -0.93
C 0.69 -0.35 -0.19
C 0.60 -0.17 1.20
C -0.34 0.80 1.48
C -0.62 1.63 0.27
C -0.27 0.64 -0.86
O -1.48 -0.05 -1.21
C -1.62 -1.04 -0.24
S -2.67 -0.74 1.02
O -0.72 -1.89 -0.27
H 1.39 -1.42 -1.88
H 2.15 -1.89 -0.35
H 2.58 -0.36 -1.12
H 1.08 -0.81 1.92
H -0.65 1.07 2.48
H 0.06 2.49 0.26
H -1.64 1.97 0.18
H 0.13 1.08 -1.77

Product (Å), at -0.29 eV:
C 2.17 -0.62 -0.74
C 0.98 -0.04 -0.07
C 0.66 -0.05 1.23
C -0.72 0.50 1.42
C -0.89 1.39 0.19
C -0.18 0.53 -0.84
O -1.03 -0.56 -1.29
C -1.78 -1.29 -0.44
S -1.93 -0.87 1.28
O -2.41 -2.22 -0.85
H 1.86 -1.42 -1.43
H 2.87 -1.04 -0.02
H 2.69 0.13 -1.34
H 1.23 -0.51 2.02
H -0.92 0.98 2.38
H -0.34 2.32 0.32
H -1.93 1.60 -0.06
H 0.08 1.05 -1.76

Bond lengths, start to saddle to product (Å; atoms in order): C2–O10 1.45, 2.09, 4.11; C4–S9 5.06, 2.83, 1.83